Lowest calculated barriers found (electronic energies, gas phase; products apart; closed-shell steps only; machine-learned potential, ±0.6 kcal/mol)

**CC[C@]1(F)[C@@H](C)[C@H]1N=N**

| product | reaction energy (kcal/mol) | barrier (kcal/mol) |
|---|---|---|
| C=CC(F)(/C=[NH+]/[NH-])CC | 10.5 | 45.3 |
| C=CC(F)(/C=N/N)CC | -11.9 | 46.0 |
| C/C=C(/F)C(C)/C=N/N | -12.7 | 50.1 |
| CC[C@@]1(F)/C(=N\N)[C@@H]1C | 7.7 | 66.7 |
| C/C=C1/[C@H](N=N)[C@@H]1C.F | 20.9 | 71.0 |

**CN(C)C[Si]1(Cl)CN1**

| product | reaction energy (kcal/mol) | barrier (kcal/mol) |
|---|---|---|
| CN[Si]1(Cl)CN(C)C1 | -22.5 | 62.3 |
| CN(C)[Si]1(CCl)CN1 | 11.0 | 64.1 |

**PCC(C#CCl)NS**

| product | reaction energy (kcal/mol) | barrier (kcal/mol) |
|---|---|---|
| C#CCl.PC/C=N/S | 18.3 | 70.8 |